Calculated reactions, lowest barriers found (gas phase, electronic energies; reactants and products apart; closed-shell steps only; machine-learned potential, ±0.6 kcal/mol)

{
 "reactant": "OC1NOCS/C1=C/Cl",
 "reactions_kcal_mol": [
  {
   "product": "NOCS/C(C=O)=C/Cl",
   "barrier": 44.5,
   "reaction_energy": 5.9
  },
  {
   "product": "Cl/C=C1\\C=NOCS1.O",
   "barrier": 51.0,
   "reaction_energy": 1.4,
   "type": "loss of water"
  },
  {
   "product": "O[C@H]1NOC[C@H](Cl)C1=S",
   "barrier": 54.1,
   "reaction_energy": -4.6,
   "type": "[1,3] shift of a group"
  },
  {
   "product": "ClC[C@]12O[C@H]1NOCS2",
   "barrier": 69.0,
   "reaction_energy": 10.0
  },
  {
   "product": "[O-][NH+]1CS/C(=C/Cl)C1O",
   "barrier": 72.8,
   "reaction_energy": 6.5,
   "type": "[1,2] shift of a group"
  },
  {
   "product": "O=CNOCS/C=C/Cl",
   "barrier": 73.1,
   "reaction_energy": -0.7
  }
 ]
}

{
 "reactant": "C#CCC(N)Br.CC(O)=C=N",
 "reactions_kcal_mol": [
  {
   "product": "C=C(C[C@H](N)Br)[C@@](C)(O)C#N",
   "barrier": 15.5,
   "reaction_energy": -67.3,
   "type": "addition"
  },
  {
   "product": "C[C@](O)(C#N)/C=C/C[C@@H](N)Br",
   "barrier": 17.1,
   "reaction_energy": -67.2,
   "type": "addition"
  }
 ]
}

{
 "reactant": "N=C(F)[C@H](F)[C@@H](O)S",
 "reactions_kcal_mol": [
  {
   "product": "N/C(F)=C/F.O=CS",
   "barrier": 36.9,
   "reaction_energy": 23.9
  },
  {
   "product": "N=C(F)C(F)C=S.O",
   "barrier": 43.8,
   "reaction_energy": 16.2,
   "type": "loss of water"
  },
  {
   "product": "N=C(F)C(F)C=O.S",
   "barrier": 52.9,
   "reaction_energy": 16.5,
   "type": "loss of hydrogen sulfide"
  },
  {
   "product": "F.N=C1S[C@H](O)[C@H]1F",
   "barrier": 53.0,
   "reaction_energy": 11.4,
   "type": "loss of hydrogen fluoride"
  },
  {
   "product": "N[C@]1(F)O[C@@H](S)[C@H]1F",
   "barrier": 55.0,
   "reaction_energy": 6.0
  },
  {
   "product": "F.N#C[C@H](F)[C@@H](O)S",
   "barrier": 59.6,
   "reaction_energy": 8.1,
   "type": "loss of hydrogen fluoride"
  }
 ]
}